Calculated reaction energies (gas phase, electronic energies; reactants and products apart; closed-shell steps only)

Start: COCCC(=O)F.O=[O+][O-]
→ COCC(OOO)C(=O)F: reaction energy -1.80 ± 0.03 eV

---

Start: C=CC(=C)C.CP(C)CC(=O)F
→ CC1=CCC(F)(CP(C)C)OC1: reaction energy -0.65 ± 0.04 eV
→ CC(C)=CCC(C(=O)F)P(C)C: reaction energy -0.93 ± 0.04 eV
→ C=C=C(C)COC(F)CP(C)C: reaction energy +0.90 ± 0.04 eV
→ C=C(C)CCCP(C)CC(=O)F: reaction energy -0.85 ± 0.04 eV
→ C=CC(C)CCP(C)CC(=O)F: reaction energy -0.74 ± 0.04 eV

---

Start: C#CC(C)/C=C\CO
→ C=C1[C@H](C)[C@H]1/C=C/O: reaction energy -0.07 ± 0.01 eV
→ C#C/C(C)=C\C=C.O: reaction energy +0.03 ± 0.01 eV
→ C#C[C@H](C)C[C@@H]1CO1: reaction energy +0.34 ± 0.01 eV
→ CC1C=CCOC=C1: reaction energy -1.07 ± 0.01 eV

---

Start: Cl.O=C(F)CC1CC1
→ F.O=C(Cl)CC1CC1: reaction energy +0.13 ± 0.02 eV
→ OC(F)(Cl)CC1CC1: reaction energy 0.00 ± 0.02 eV
→ CC1CC1.O=C(F)Cl: reaction energy +0.53 ± 0.02 eV

---

Start: OC(Cl)Cc1ccccc1
→ Cl.O=CCc1ccccc1: reaction energy +0.55 ± 0.03 eV
→ Cl.O/C=C/c1ccccc1: reaction energy +0.79 ± 0.03 eV
→ C=C1C=CC=CC1.O=CCl: reaction energy +1.96 ± 0.03 eV
→ Cl[C@H]1C[C@@]2(C=CC=CC2)O1: reaction energy +1.83 ± 0.03 eV
→ Cl/C=C/c1ccccc1.O: reaction energy +0.70 ± 0.03 eV
→ Cl[C@H]1CC2=CC=CC[C@@H]2O1: reaction energy +1.10 ± 0.03 eV
→ Cc1ccccc1.O=CCl: reaction energy +0.57 ± 0.03 eV
→ OC(Cl)C=C1C=CCC=C1: reaction energy +1.28 ± 0.03 eV

---

Start: CBC.O=C(F)CCCO
→ CB(C)F.O=CCCCO: reaction energy -1.56 ± 0.03 eV
→ CBOC(C)(F)CCCO: reaction energy -1.57 ± 0.03 eV
→ CB(C)C(O)(F)CCCO: reaction energy -0.32 ± 0.03 eV
→ BCF.CC(=O)CCCO: reaction energy +1.32 ± 0.03 eV

---

Start: CC(C)CC(=O)F.O
→ CC(C)CC(=O)O.F: reaction energy -0.24 ± 0.02 eV
→ CC(C)CC(O)(O)F: reaction energy -0.14 ± 0.02 eV
→ CC(C)C.O=C(O)F: reaction energy +0.02 ± 0.02 eV

---

Start: O=C(F)Cc1cccs1
→ F.O=C=Cc1cccs1: reaction energy +1.26 ± 0.03 eV
→ O=C(F)/C=C\C=C/C=S: reaction energy +1.38 ± 0.03 eV
→ O/C(F)=C/c1cccs1: reaction energy +0.84 ± 0.03 eV
→ C=C=CC(=S)CC(=O)F: reaction energy +1.92 ± 0.03 eV

---

Start: CP(C)C(O)Cl
→ CP(C)C=O.Cl: reaction energy +0.49 ± 0.02 eV
→ CP(C)(Cl)=CO: reaction energy +0.56 ± 0.02 eV
→ CC(O)P(C)Cl: reaction energy -0.71 ± 0.02 eV
→ CP1CC1O.Cl: reaction energy +1.00 ± 0.02 eV
→ CP(C)(O)=CCl: reaction energy +0.13 ± 0.02 eV
→ CP(C)C(=O)Cl.[H][H]: reaction energy +0.70 ± 0.02 eV

---

Start: O=C1N=CC=N1
→ C#N.[CH]N=C=O: reaction energy +3.03 ± 0.02 eV
→ [C-]#[N+]C(=O)N=C: reaction energy +1.03 ± 0.02 eV
→ O=C1N=C[C]N1: reaction energy +1.32 ± 0.02 eV
→ OC1=NC=C=N1: reaction energy +2.81 ± 0.09 eV

---

Start: CC1CCO1.C[C@H]1C2=N[C@]21C
→ C[C@H]1OCC[C@@]2(C)[C@@H](C)[C]N12: reaction energy -2.27 ± 0.03 eV

---

Start: C=CC=C.O=C(O)CC(=O)F
→ C=CC(C)OC(=O)CC(=O)F: reaction energy -0.63 ± 0.03 eV
→ C=CCCOC(=O)CC(=O)F: reaction energy -0.56 ± 0.03 eV
→ C=CCCO/C(F)=C\C(=O)O: reaction energy +0.34 ± 0.03 eV
→ C=CC(F)CC(=O)CC(=O)O: reaction energy -0.44 ± 0.03 eV